Calculated relative energies of isomers, kcal/mol (gas phase, electronic energies; best shapes found; machine-learned potential, ±0.6 kcal/mol)

CC1CC(F)=C/C1=N\O  0
CC1CC(F)=C/C1=[NH+]\[O-]  13
CC1C=C(F)C=C1NO  16
C[C@@H]1CC(F)=C[C@H]1N=O  22

---

C#CC=C=C  0
C#CCC#C  4
C#CC1C=C1  21

---

N/C(CCO)=N\S  0
N/C(CCO)=N/S  6
N/C(CCO)=[NH+]/[S-]  8
NC1(NS)CCO1  19

---

C=C(C)C(=N)C#CF  0
C=C1CNC1=C=CF  4
CC1=CNC1=C=CF  9
CC1=C(C#CF)NC1  19
FC#C[C@@]12C[C@@H]1CN2  31

---

O=CC1=C(CO)CCC1  0
OC1OCC2=C1CCC2  1
O/C=C1/CCC/C1=C\O  6
C=C(C=O)/C(=C\C)CO  16

---

CC1=C(S)C=NCC1S  0
CC1=C(S)CN(S)C=C1  12
CC1=CCN(S)C=C1S  14
C=C/C(C)=C(S)\C=N\S  25